Easiest reactions found, calculated (gas phase, electronic energies; products apart; closed-shell steps only; machine-learned potential)

reaction, reaction energy, barrier (kcal/mol)
COCCCC(C)(C)C>>C=O.CCCC(C)(C)C  9.0 ± 0.4  90.8 ± 0.4
C[C@H]1C(N)=C(Cl)[C@@H]1S>>C/C=C(N)/C(Cl)=C/S  -4.8 ± 0.6  29.8 ± 0.6
C[C@H]1C(N)=C(Cl)[C@@H]1S>>C[C@H]1C(=[NH2+])[C@@H](Cl)[C@@H]1[S-]  34.0 ± 0.6  49.0 ± 0.6
C[C@H]1C(N)=C(Cl)[C@@H]1S>>CC1C=C(Cl)C1=N.S  21.5 ± 0.6  56.9 ± 0.6
C[C@H]1C(N)=C(Cl)[C@@H]1S>>C[C@H]1[C@@H](N)[C@]2(Cl)S[C@H]12  7.2 ± 0.6  62.1 ± 2.1
C[C@H]1C(N)=C(Cl)[C@@H]1S>>CC1=C(N)C(Cl)=C1.S  58.0 ± 0.6  64.3 ± 0.6
CCC/C=C(\C)CO>>C=C.C=CC(C)CO  27.1 ± 0.3  63.2 ± 0.3
CCC/C=C(\C)CO>>CCCCC1(C)CO1  8.3 ± 0.3  68.7 ± 0.3
CCC/C=C(\C)CO>>C=CC(=C)CO.CC  21.9 ± 0.3  75.6 ± 2.0
CCC/C=C(\C)CO>>CC1(CO)CCCC1  -14.2 ± 0.3  105.2 ± 0.4